Computed activation energies (gas phase, electronic energies; relative to separate molecules; ±0.7 kcal/mol)

BrCC[CH:1]1CCC1.C[BH:2][CH3:3] → C[BH:2][C:1]1(CCBr)CCC1.[CH4:3] (exchange): broken C1–H4, B2–C3; formed C1–B2, H4–C3; Ea = 36 kcal/mol

* * *

C#C[SiH:1](O)[C:2](=O)CC → C#C[Si-:1]=[OH+].CC[CH:2]=O (fragmentation): broken Si1–C2, Si1–H3; formed C2–H3; Ea = 53 kcal/mol

C#C[SiH:1](O)C(CC)=[O:2] → C#C/[Si:1](O)=C(/CC)[OH:2] ([1,3] hydrogen shift): broken Si1–H3; formed O2–H3; Ea = 61 kcal/mol

C#[C:1][SiH:2](C(=O)CC)[OH:3] → C#[CH:1].CCC(=O)[SiH:2]=[O:3] (loss of acetylene): broken C1–Si2, O3–H4; formed C1–H4; Ea = 65 kcal/mol

C#C[SiH](O)C(=[O:1])[CH2:2]C → C#C[SiH](O)/C([OH:1])=[CH:2]\C ([1,3] hydrogen shift): broken C2–H3; formed O1–H3; Ea = 71 kcal/mol

CCC(=O)[SiH]([C:2]#[CH:1])[OH:3] → CCC(=O)[SiH]1[C:2](=[CH2:1])[O:3]1 (rearrangement): broken O3–H4; formed C1–H4, C2–O3; Ea = 74 kcal/mol

O=C(C[CH3:3])[SiH](O)[C:2]#[CH:1] → O=C1C[CH2:3][CH:1]=[CH:2][SiH]1O (rearrangement): broken C3–H4; formed C1–C3, C2–H4; Ea = 88 kcal/mol

* * *

C/C(S)=N/[OH:2].CN1CN=C[C:1]1 → C/C(S)=N/[O:2][CH:1]1C=NCN1C (addition): broken O2–H3; formed C1–O2, C1–H3; Ea = 3 kcal/mol

* * *

CC(=O)O.CS(=O)(=O)[CH2:1][CH2:2][Br:3] → CC(=O)O.CS(=O)(=O)[CH:1]=[CH2:2].[BrH:3] (loss of hydrogen bromide): broken C1–H4, C2–Br3; formed Br3–H4; Ea = 50 kcal/mol

C[C:3](O)=[O:4].O=S(CCBr)([CH3:1])=[O:2] → C[C:3](O)([O:2]S(=O)(CCBr)=[CH2:1])[OH:4] (addition): broken C1–H5; formed O2–C3, H5–O4; Ea = 53 kcal/mol

CC(=O)[OH:3].C[S:2](=O)(=O)[CH2:1]CBr → BrC[CH3:1].CC(=O)[O:3][S:2](C)(=O)=O (exchange): broken C1–S2, O3–H4; formed C1–H4, S2–O3; Ea = 94 kcal/mol

* * *

C=C[CH:3]=[CH2:2].CC(Br)B(O)[OH:1] → C=C[C@@H:3]([O:1]B(O)[C@H](C)Br)[CH3:2] (addition): broken O1–H4; formed O1–C3, H4–C2; Ea = 55 kcal/mol

C=C[CH:4]=[CH2:3].C[CH:1](Br)[B:2](O)O → C=C[C@@H:4]([C@H:1](C)Br)[CH2:3][B:2](O)O (two become one): broken C1–B2; formed C1–C4, B2–C3; Ea = 59 kcal/mol

C(C=[CH2:3])=[CH2:2].CC(Br)B(O)[OH:1] → CC(Br)B(O)[O:1][CH2:3]/C=C\[CH3:2] (addition): broken O1–H4; formed O1–C3, H4–C2; Ea = 59 kcal/mol

C=C[CH:3]=[CH2:2].CC(Br)B(O)[OH:1] → C=C[CH2:3][CH2:2][O:1]B(O)C(C)Br (addition): broken O1–H4; formed O1–C2, H4–C3; Ea = 61 kcal/mol

C=C[CH:3]=[CH2:2].C[CH:1](Br)B(O)O → C=C[C@@H:3]([C@@:1](C)(Br)B(O)O)[CH3:2] (addition): broken C1–H4; formed C1–C3, H4–C2; Ea = 78 kcal/mol

* * *

c1ccc([CH:2]([CH3:1])[Br:3])cc1 → [BrH:3].c1ccc([CH:2]=[CH2:1])cc1 (loss of hydrogen bromide): broken C1–H4, C2–Br3; formed Br3–H4; Ea = 47 kcal/mol

BrC([CH3:1])[c:2]1cc[cH:3]cc1 → BrC1[CH2:1][C:2]12C=C[CH2:3]C=C2 (rearrangement): broken C1–H4; formed C1–C2, C3–H4; Ea = 92 kcal/mol

CC(Br)c1[cH:1]ccc[cH:2]1 → CC(Br)C1=[C:1]=CC=C[CH2:2]1 ([1,5] hydrogen shift): broken C1–H3; formed C2–H3; Ea = 110 kcal/mol

* * *

BrCC[CH:1]=[O:2].[SiH4:3] → BrCC[CH2:1][O:2][SiH3:3] (addition): broken Si3–H4; formed C1–H4, O2–Si3; Ea = 37 kcal/mol

O=[CH:1]CCBr.[SiH4:2] → O=[C:1](CCBr)[SiH3:2].[H:3][H:4] (exchange): broken C1–H3, Si2–H4; formed C1–Si2, H3–H4; Ea = 76 kcal/mol

* * *

CC(Br)[C:1](N)=[O:2].[O-][N+]([OH:3])=[O:4] → C[C@H](Br)[C@:1](N)([OH:2])[O:4][N+](=O)[O-:3] (addition): broken O3–H5; formed C1–O4, O2–H5; Ea = 7 kcal/mol

C[CH:1](Br)C(N)=[O:2].O=[N+]([OH:3])[O-:4] → C/[C:1](Br)=C(/N)[OH:2].[O-][N+](=[O:3])[OH:4] (exchange): broken C1–H5, O3–H6; formed O2–H6, H5–O4; Ea = 19 kcal/mol

C[CH:1](C(N)=O)[Br:2].O=[N+](O)[O-:3] → C[CH:1](C(N)=O)[O:3][N+](=O)O.[Br-:2] (substitution at carbon): broken C1–Br2; formed C1–O3; Ea = 50 kcal/mol